Isomers by computed energy, kcal/mol (gas phase, electronic energies; best shapes found)

| isomer | energy |
|---|---|
| C/C=C(\Cl)CSSC | 0.0 |
| C/C=C(\Cl)SSCC | 1.9 ± 0.6 |
| CSCS/C=C(/C)Cl | 7.4 ± 0.6 |
| C/C=C(\Cl)SCSC | 10.6 ± 0.6 |

| isomer | energy |
|---|---|
| CSC(Cl)/C=N/OC=O | 0.0 |
| CSC(Cl)C1=NOCO1 | 5.2 ± 0.6 |
| CS/C=C(/N=O)OCCl | 29.2 ± 0.6 |
| C/[S+]=C(\Cl)C(=N)OC[O-] | 42.0 ± 2.1 |
| CS[C@@H](Cl)[C@@]1(N=O)CO1 | 42.5 ± 0.6 |